[1,5] hydrogen shift: 6 computed examples (gas phase, electronic energies; closed-shell steps only; from a machine-learned potential)

barrier, reaction energy in kcal/mol
O=CC(=O)C1=CCC=N1>>O=CC(=O)C1=NC=CC1  27.7 ± 0.6  +2.4 ± 0.6
C=C/C(=C\N)C(O)CO>>C/C=C(\C=N)C(O)CO  30.6 ± 0.6  -4.7 ± 0.6
CNC(N)=C=C=C(Cl)C=O>>CNC(=N)C#CC(Cl)C=O  42.2 ± 0.7  -2.4 ± 0.7
CC1=C(O)C(C)CC=N1>>CC1=NC=C[C@@H](C)[C@H]1O  43.7 ± 0.6  +2.9 ± 0.6
C=C=C=C1CCCOC1>>CC#CC1=CCCOC1  62.1 ± 0.4  -13.1 ± 0.4
CC1=CCCOCC1=O>>CC1=C(O)COCC=C1  86.7 ± 2.0  +10.4 ± 0.4